Partners for FCCCCl: lowest computed barriers found (gas phase, electronic energies; relative to the pair in contact; products in contact; ±0.5 kcal/mol)

methoxide: COCCCF.[Cl-], barrier 5.2 kcal/mol, ΔE -43.7 kcal/mol
cyanomethanide: N#CCCCCF.[Cl-], barrier 11.1 kcal/mol, ΔE -52.7 kcal/mol
cyanide: N#CCCCF.[Cl-], barrier 13.3 kcal/mol, ΔE -37.8 kcal/mol
borohydride: B.CCCF.[Cl-], barrier 18.9 kcal/mol, ΔE -11.8 kcal/mol
bromide: FCCCBr.[Cl-], barrier 20.9 kcal/mol, ΔE +5.5 kcal/mol